Partners for CP(C)[SiH2]Cl: lowest computed barriers found (gas phase, no zero-point energy; reactants and products apart; closed-shell steps only; machine-learned potential, ±2 kJ/mol)

- N,N-dimethylvinylamine → CN(C)C(Cl)C[SiH2]P(C)C (barrier 80 kJ/mol, reaction energy +15 kJ/mol)
- hydrazine → CPC.NN[SiH2]Cl (barrier 130 kJ/mol, reaction energy -39 kJ/mol)
- hydroxylamine → CP(C)(=N)[SiH2]Cl.O (barrier 132 kJ/mol, reaction energy -153 kJ/mol)
- imidazole → CP(C)[Si@@H](Cl)[C@H]1C=NCN1 (barrier 155 kJ/mol, reaction energy -7 kJ/mol)
- methanethiol → CS[SiH](Cl)P(C)C.[H][H] (barrier 183 kJ/mol, reaction energy -52 kJ/mol)
- phosphine → CPC.P[SiH2]Cl (barrier 233 kJ/mol, reaction energy +2 kJ/mol)